Lowest calculated barriers found (electronic energies, gas phase; products apart; ±0.7 kcal/mol)

reaction, barrier, reaction energy (kcal/mol)
CC1(C)C2=C1SCON2>>C=O.CC1(C)C(=N)C1=S,8.9,-18.1
CC1(C)C2=C1SCON2>>CC(C)=C1[C]NOCS1,9.4,-19.0